Calculated reaction path (gas phase, no zero-point energy; machine-learned potential, ±0.5 kcal/mol)

[BH3-]O/C(C=C)=[O+]\C → BO/C(=C\C)OC ([1,5] hydrogen shift)

Start (Å)
C -0.5 -2.0 -1.3
C -0.7 -1.5 -0.0
C -0.3 -0.2 0.4
O 0.4 0.7 -0.2
O -0.7 0.1 1.7
C -0.4 1.4 2.2
H 0.0 -1.4 -2.0
H -0.8 -3.0 -1.5
H -1.2 -2.1 0.7
H 0.7 1.5 2.2
H -0.8 2.2 1.6
H -0.8 1.4 3.2
B 1.1 0.7 -1.6
H 0.2 0.7 -2.4
H 1.7 1.8 -1.6
H 1.8 -0.3 -1.6

Saddle point (Å), 18 kcal/mol above the start
C -0.2 -1.7 -1.3
C -0.6 -1.5 0.0
C -0.4 -0.1 0.4
O 0.2 0.7 -0.2
O -0.9 0.2 1.6
C -0.5 1.5 2.1
H -0.6 -1.2 -2.1
H 0.1 -2.7 -1.5
H -0.6 -2.2 0.8
H 0.6 1.6 2.2
H -0.9 2.3 1.5
H -1.0 1.6 3.1
B 1.0 0.5 -1.5
H 0.4 0.7 -2.4
H 2.1 1.0 -1.4
H 1.1 -0.8 -1.5

Product (Å), -22 kcal/mol from the start
C 0.3 -1.9 -1.3
C -0.4 -1.3 -0.1
C -0.3 0.0 0.3
O 0.6 0.9 -0.3
O -1.0 0.5 1.3
C -0.2 1.2 2.3
H -0.4 -2.0 -2.1
H 0.6 -2.9 -1.0
H -1.1 -1.9 0.5
H 0.6 0.5 2.7
H 0.2 2.1 1.9
H -0.9 1.4 3.1
B 0.4 1.3 -1.6
H -0.5 0.9 -2.2
H 1.2 2.1 -2.0
H 1.1 -1.3 -1.6

Bond lengths, start to saddle to product (Å; atoms in order): B13–H16 1.21, 1.32, 2.68; C1–H16 2.89, 1.63, 1.09


C=CCC(=O)C1CC1 → C=C/C=C(/O)C1CC1 ([1,3] hydrogen shift)

Start (Å)
C 1.6 -0.7 1.7
C 1.8 0.6 1.1
C 0.8 -0.4 0.4
C -0.6 -0.2 0.6
O -1.1 0.4 1.6
C -1.5 -0.8 -0.5
C -1.4 0.0 -1.7
C -0.9 1.2 -1.9
H 1.1 -0.8 2.6
H 2.5 -1.4 1.6
H 1.2 1.5 1.6
H 2.7 0.9 0.6
H 1.2 -0.8 -0.5
H -1.2 -1.8 -0.7
H -2.5 -0.8 -0.1
H -1.9 -0.4 -2.6
H -0.4 1.8 -1.0
H -0.9 1.7 -2.8

Saddle point (Å), 62 kcal/mol above the start
C 1.6 -0.5 1.8
C 1.5 0.9 1.3
C 0.9 -0.2 0.5
C -0.6 -0.3 0.5
O -1.2 -0.2 1.6
C -1.5 -0.6 -0.5
C -1.3 -0.2 -1.9
C -0.6 0.7 -2.3
H 1.1 -0.7 2.6
H 2.6 -1.0 1.6
H 0.8 1.6 1.8
H 2.4 1.4 0.8
H 1.3 -0.5 -0.5
H -2.0 -1.6 -0.3
H -2.2 -0.2 0.8
H -1.9 -0.8 -2.6
H 0.0 1.4 -1.7
H -0.5 1.0 -3.4

Product (Å), 10 kcal/mol from the start
C 1.5 -0.4 1.7
C 1.3 1.1 1.3
C 0.7 -0.1 0.5
C -0.7 -0.3 0.5
O -1.2 -0.4 1.7
C -1.5 -0.5 -0.6
C -1.1 -0.4 -2.0
C -0.2 0.4 -2.5
H 1.0 -0.7 2.6
H 2.5 -0.8 1.6
H 0.6 1.6 1.9
H 2.1 1.6 0.9
H 1.2 -0.3 -0.5
H -2.5 -0.8 -0.4
H -2.2 -0.5 1.7
H -1.6 -1.1 -2.7
H 0.3 1.2 -1.9
H 0.0 0.4 -3.6

Bond lengths, start to saddle to product (Å; atoms in order): C6–H15 1.09, 1.49, 2.39; O5–H15 2.50, 1.28, 0.96